Calculated reactions, lowest barriers found (electronic energies, gas phase; machine-learned potential)

Reactions of CSC1=C(Br)OC(=S)C1=O

| product | barrier (kcal/mol) | reaction energy (kcal/mol) |
|---|---|---|
| C=[S+]c1c(Br)oc([S-])c1O | 51.5 ± 2.1 | 37.6 ± 2.2 |
| COC1=C([S-])[O+]=C(Br)C1=S | 72.4 ± 2.1 | 31.5 ± 2.1 |
| C=[S+]C1=C([O-])C(=S)OC1Br | 80.5 ± 2.1 | 22.8 ± 0.7 |